Lowest calculated barriers found (gas phase, no zero-point energy; relative to the pair in contact; products in contact; machine-learned potential, ±0.6 kcal/mol)

Reactant: C=C(C)C(F)(F)F.C=[OH+]
Product: C=C(C)[C+](F)F.OCF
Barrier: 12.5 kcal/mol
Reaction energy: +4.6 kcal/mol

Reactant: C=C(C)C(F)(F)F.C=[OH+]
Product: CC(CC=[OH+])C(F)(F)F
Barrier: 13.3 kcal/mol
Reaction energy: -28.0 kcal/mol

Reactant: C=C(C)C(F)(F)F.C=[OH+]
Product: CC(C)(C=[OH+])C(F)(F)F
Barrier: 14.0 kcal/mol
Reaction energy: -21.8 kcal/mol

Reactant: C=C(C)C(F)(F)F.C=[OH+]
Product: C=C(C[OH+]C)C(F)(F)F
Barrier: 22.9 kcal/mol
Reaction energy: -7.7 kcal/mol